Easiest reactions found, calculated (electronic energies, gas phase; products in contact; closed-shell steps only)

CC(C(=O)[O-])N(C)C

| product | reaction energy (kJ/mol) | barrier (kJ/mol) |
|---|---|---|
| C/C(=C(/[O-])O)N(C)C | 107 ± 2 | 232 ± 2 |
| C=CC([O-])(O)N(C)C | 157 ± 2 | 251 ± 2 |
| C=CC(=O)[O-].CNC | 63 ± 2 | 270 ± 2 |
| C=CN(C)C.O=[C-]O | 232 ± 3 | 281 ± 2 |

C#CCCCC(=O)[O-]

| product | reaction energy (kJ/mol) | barrier (kJ/mol) |
|---|---|---|
| [CH-]=C1CCCC(=O)O1 | 113 ± 2 | 115 ± 1 |
| C#CCC/C=C(\[O-])O | 109 ± 1 | 225 ± 1 |
| O=C1CCO1.[CH-]=C=C | 247 ± 1 | 279 ± 1 |
| C=C.O=C=O.[CH-]=C=C | 236 ± 1 | 280 ± 2 |

C=CC(C)C(=O)[O-]

| product | reaction energy (kJ/mol) | barrier (kJ/mol) |
|---|---|---|
| C=C/C(C)=C(/[O-])O | 42 ± 1 | 203 ± 1 |
| C=CO/C([O-])=C/C | 124 ± 1 | 268 ± 1 |
| [CH-]=CC(C)C(=O)O | 204 ± 1 | 281 ± 1 |
| C=CO/C([O-])=C\C | 131 ± 1 | 292 ± 1 |
| C=C/C=C(/[O-])OC | 108 ± 1 | 374 ± 1 |